Calculated relative energies of isomers, kJ/mol (gas phase, no zero-point energy; best shapes found)

C=CC1=NCC(OC)N1C < C=C=C1NCC(OC)N1C < C=C=C=NCC(NC)OC
0, 113 ± 3, 201 ± 3

CCO[SiH](F)COC < CO[SiH](C)OCCF < COC[SiH2]OCCF
0, 27 ± 2, 248 ± 2

CC1(O)CCC1=O < C=C1OCC1(C)O < C[C@]12OC[C@@]1(C)O2
0, 72 ± 1, 118 ± 1

O[SiH2]OCc1ccncc1 < O[Si@H]1OCC2=CCN=C[C@@H]21 < C1=C[C@H]2CO[SiH2]O[C@@H]2C=N1 < C1=CC2(CC=N1)CO[SiH2]O2
0, 41 ± 3, 113 ± 3, 117 ± 3

CC(=O)CO[SiH2]c1ccc(N)cc1 < Nc1ccc([SiH2]O/C=C\CO)cc1 < Nc1ccc([SiH2]OCC2CO2)cc1 < N=C1C=CC([SiH2]OCC2CO2)=CC1 < NC1=CCC2=C[C@H]1[C@@]1(CO[SiH2]2)CO1
0, 63 ± 4, 117 ± 4, 242 ± 4, 273 ± 4

[SiH3]OC1CCCC1 < C=CCCCO[SiH3] < [SiH3]OCC1CCC1
0, 74 ± 2, 90 ± 2